Isomers by computed energy, eV (gas phase, no zero-point energy; best shapes found; ±0.03 eV)

C[C@@]1(CN)C[C@@H](N)N=N1  0.00
C[C@]12CNN(N1)[C@H](N)C2  0.74
CC(CN)(CC=N)N=N  0.86
CC1(CN)CC(N)=[NH+][N-]1  1.02

Cc1ccc(CCS(C)=O)cc1  0.00
[CH2-][S+](O)CCc1ccc(C)cc1  1.23
Cc1ccc(C[CH-][S+](C)O)cc1  1.24

C#C[C@@H]1CN=C[C@@](C)(N)N1  0.00
C=C1[C@H]2N[C@](C)(N)C=N[C@@H]12  0.27
C#CC(N)C/N=C\C(C)=N  0.59

CO[C@@]1(C)C[C@@H](C)CS1  0.00
C=C(CC(C)CS)OC  0.69
CO[C@@H](C)C[C@@H](C)C=S  0.87